Hydrogen shift, calculated (gas phase, no zero-point energy; closed-shell steps only; from a machine-learned potential)

(barrier, reaction energy; kJ/mol)
CC1=CN[SiH2]C1(C)C | CC1C=[NH+][SiH-]C1(C)C | 212 ± 3 | +130 ± 2
ClC1=C(Br)NCC1 | ClC1C[CH-][NH+]=C1Br | 258 ± 2 | +106 ± 2
CSC1(C)CNON=N1 | CSC1(C)C[N-]O[NH+]=N1 | 264 ± 3 | +229 ± 3
COC1=CC=CSC1F | COC1=CCC=[S+][C-]1F | 272 ± 3 | +183 ± 3
C=C(Br)C1=C(Cl)CCO1 | C=C(Br)[C-]1[O+]=CCC1Cl | 285 ± 3 | +149 ± 9
C=CC1(C)C=COC1 | C=CC1(C)[CH-][O+]=CC1 | 287 ± 1 | +195 ± 1
O=C1CNC=CN1CSS | [O-]C1=CNCC=[N+]1CSS | 310 ± 3 | +175 ± 3
CN1[C@@H]2CC[C@H]1OC2 | C[NH+]1C2C[CH-]C1OC2 | 318 ± 2 | +282 ± 2
CC1=CN(C)CCN1 | CC1=C[NH+](C)C[CH-]N1 | 321 ± 2 | +269 ± 2
O=C1NCNC1=O | O=C1[NH2+]CN=C1[O-] | 342 ± 2 | +208 ± 2
C=C(Br)C1=C(Cl)CCO1 | C=C(Br)[C-]1[OH+]CC=C1Cl | 342 ± 3 | +292 ± 3
Cc1cn(C)c(F)nc1=O | [CH2-][n+]1cc(C)c(O)nc1F | 457 ± 9 | +181 ± 3